[R]C(=O)C=O (loss of carbon monoxide): computed barriers against R (gas phase, no zero-point energy; products apart; closed-shell steps only; lowest routes found; machine-learned potential)

R = cyanomethyl: N#CCC(=O)C=O → N#CC[C]O.[C-]#[O+]

| R | barrier (kcal/mol) | reaction energy (kcal/mol) |
|---|---|---|
| bromo | 61.2 ± 0.3 | 44.1 ± 0.4 |
| 2-oxopropyl | 64.4 ± 0.3 | 50.2 ± 0.3 |
| cyanomethyl | 61.5 ± 0.5 | 48.2 ± 0.5 |
| methoxycarbonyl | 58.1 ± 0.3 | 46.5 ± 0.3 |
| 4-cyanophenyl | 60.4 ± 0.8 | 56.2 ± 0.8 |
| cyano | 57.5 ± 0.4 | 47.8 ± 0.4 |
| trifluoromethyl | 59.3 ± 0.6 | 47.4 ± 0.6 |
| 4-fluorophenyl | 60.3 ± 0.8 | 58.1 ± 0.8 |
| carboxymethyl | 64.5 ± 0.3 | 49.8 ± 0.3 |
| hydroxymethyl | 62.9 ± 0.2 | 50.0 ± 0.2 |
| cyclopropyl | 62.1 ± 0.3 | 49.2 ± 0.3 |
| trimethylsilyl | 61.0 ± 0.6 | 61.9 ± 0.6 |
| 4-pyridyl | 60.7 ± 0.7 | 55.2 ± 0.7 |
| silyl | 60.4 ± 0.3 | 59.6 ± 0.4 |
| chloro | 61.5 ± 0.3 | 43.6 ± 0.4 |
| difluoromethyl | 60.3 ± 0.5 | 48.4 ± 0.5 |
| isopropenyl | 60.2 ± 0.3 | 53.7 ± 0.3 |
| tert-butyl | 62.1 ± 0.3 | 51.5 ± 0.3 |
| carboxy | 57.4 ± 0.3 | 45.5 ± 0.3 |
| methyl | 63.8 ± 0.2 | 51.7 ± 0.2 |
| methoxymethyl | 61.8 ± 0.3 | 47.1 ± 0.3 |
| vinyl | 61.2 ± 0.2 | 48.5 ± 0.2 |
| 2-hydroxyethyl | 64.3 ± 0.3 | 55.4 ± 0.3 |
| oxiranyl | 60.6 ± 0.3 | 46.0 ± 0.3 |